Calculated reactions, lowest barriers found (gas phase, no zero-point energy; products apart; closed-shell steps only; machine-learned potential, ±1.5 kJ/mol)

reaction, barrier, reaction energy (kJ/mol)
CC1=C(O)C(C)CCO1>>C[C@@H]1CCO[C@@H](C)C1=O  269  -31
CC1=C(O)C(C)CCO1>>C[C@@H]1CCO[C@H](C)C1=O  270  -37
CC1=C(O)C(C)CCO1>>C=C=C(O)C(C)CCO  332  +128
CC1=C(O)C(C)CCO1>>CC1=C=C(C)OCC1.O  386  +205
CC1=C(O)C(C)CCO1>>CCCCOC(C)=C=O  401  +109